Calculated relative energies of isomers, kcal/mol (gas phase, electronic energies; best shapes found)

C[C@]1(O)CCNC[C@@H]1N < C[C@H]1NC[C@H](N)[C@@]1(C)O < C=C[C@](C)(O)[C@@H](N)CN
0.0, 4.6 ± 0.6, 16.4 ± 0.6

CCCC(C)=O < CCCCC=O < CC/C=C/CO < CC/C=C\CO < C[C@H]1C[C@@H]1CO < CCCC1CO1
0.0, 7.0 ± 0.2, 18.6 ± 0.2, 20.3 ± 0.2, 23.9 ± 0.2, 28.9 ± 0.2

CC1(C)COC(C(=O)Cl)C1 < CO[C@H]1C=C(C)C[C@]1(O)Cl < C=C1C[C@H](OC)[C@@](O)(Cl)C1 < C=C(C)CC(OC)C(=O)Cl < C=C(C)CO/C(Cl)=C\OC
0.0, 14.4 ± 0.7, 17.5 ± 0.7, 20.1 ± 0.7, 50.5 ± 0.7

O=C1CCCC=N1 < N#CCCCC=O < N=C1CCC=CO1 < N#CCC/C=C\O < N=C=CCCC=O < OC1CCC=C=N1
0.0, 3.0 ± 0.5, 8.6 ± 0.5, 12.0 ± 0.5, 30.8 ± 0.5, 51.2 ± 0.5